Isomers, calculated energies in kJ/mol (gas phase, electronic energies; best shapes found)

CC(=O)OCC(F)CCF < CC(=O)OC(CF)CCF < C[C@]1(O)O[C@H](CF)C[C@H]1F
0, 2 ± 3, 25 ± 3

CC[C@]1(ONC)OCN[C@@H]1C < C=N[C@H](C)[C@@](O)(CC)ONC < C/C=C(/ONC)C(C)NCO < C=CC(CC)(OCN)ONC
0, 30 ± 3, 65 ± 3, 74 ± 3

CC(=O)OC(CC=O)CC(=O)O < CC(=O)OC1C=COC(O)(O)C1 < CC(=O)OC(C=C(O)O)CC=O < C[C@]1(O)OC(O)=C[C@@H](CC=O)O1
0, 48 ± 2, 111 ± 2, 130 ± 2

COC(=O)C(C)Cl < COC(Cl)C(C)=O < C=CC(O)(Cl)OC < CO[C@]1(Cl)O[C@H]1C
0, 70 ± 2, 105 ± 2, 153 ± 2

C/N=C/P(F)C(N)O ≈ C=NCP(F)C(N)O < CN1CP(F)C(N)O1 < CN(O)CP(F)C=N < CN1CP(F)(=CN)O1
0, 0, 96 ± 2, 150 ± 2, 221 ± 3

CC(=O)CC(CCl)OC(C)=O < CC(=O)CC(Cl)COC(C)=O < CC(=O)CC(C)(Cl)OC(C)=O < CC(=O)OC(/C=C(/C)O)CCl < C=C(O)CC(CCl)OC(C)=O
0, 2 ± 3, 4 ± 3, 41 ± 3, 44 ± 3

C=C(C)OCN < C=CCOCN < NCOC1CC1
0, 43 ± 2, 65 ± 2

CC1C=COCS1 < CCC1=COCS1 < CC=C=COCS
0, 9 ± 2, 140 ± 2

NCO/C(S)=C(\O)CS < NCO/C(CS)=C(\O)S < NC[OH+]/C([S-])=C(\O)CS
0, 10 ± 3, 137 ± 3

C=NC(C)Cl < C/N=C/CCl < C=NCCCl < CN1CC1Cl < CC1CN1Cl
0, 11 ± 1, 19 ± 1, 85 ± 1, 146 ± 1